Computed reactions and their energies (electronic energies, gas phase; reactants and products apart; ±0.02 eV)

reaction, reaction energy (eV)
C#CC(Cl)/C=C(/C)O -> C#C/C=C\C(C)=O.Cl | 0.19
C#CC(Cl)/C=C(/C)O -> C#C/C=C\C(C)(O)Cl | -0.12
C#CC(Cl)/C=C(/C)O -> C=C1[C@H](C(C)=O)[C@H]1Cl | -0.26
C#CC(Cl)/C=C(/C)O -> C#C.CC(=O)/C=C\Cl | 0.76
C#CC(Cl)/C=C(/C)O -> C#CC(Cl)CC(C)=O | -0.40
C[C@H]1O[C@@H](C=S)N1C -> C/N=C/C=S.CC=O | -0.09
C[C@H]1O[C@@H](C=S)N1C -> C=NC(C)O/C=C/S | -0.26
C[C@H]1O[C@@H](C=S)N1C -> CC1O/C(=C/S)N1C | -0.33
C[C@H]1O[C@@H](C=S)N1C -> CC(O)N(C)C=C=S | -0.16
CC#CCN=C=N.[SiH4] -> C/C=C(\[SiH3])CN=C=N | -1.76
CC#CCN=C=N.[SiH4] -> C/C([SiH3])=C\CN=C=N | -1.73
CC#CCN=C=N.[SiH4] -> C/C=C(/[SiH3])CN=C=N | -1.76
C/N=C/NN.CSC#CCF -> C=NC(NN)/C(=C/SC)CF | -1.20
C/N=C/NN.CSC#CCF -> CS/C=C(\CF)N(C)/C=N\N | -1.46